Calculated reactions (electronic energies, gas phase; relative to separate molecules; from a machine-learned potential, ±0.8 kcal/mol)

reaction, barrier (kcal/mol)
CC(N)(O)C#N.[S-]c1c[nH+]oc1 >> C[C@](N)(O)C(=N)[C@@H]1ON=CC1=S  15
CC(N)(O)C#N.[S-]c1c[nH+]oc1 >> N#C[C@](N)(O)C[C@H]1ONC=C1S  37
CC(N)(O)C#N.[S-]c1c[nH+]oc1 >> C.N#CC(N)=O.[S-]c1c[nH+]oc1  52